Lowest calculated barriers found (gas phase, electronic energies; reactants and products apart)

Reactions of NC(=S)Cl.OP1=CC=1
→ N=C(Cl)SC1CP1O: barrier 33.5 ± 0.6 kcal/mol, energy change -24.5 ± 0.6 kcal/mol  (addition)
→ NC(S)(Cl)OP1=CC=1: barrier 39.4 ± 0.6 kcal/mol, energy change +1.7 ± 0.6 kcal/mol  (addition)
→ OP1CC1NC(=S)Cl: barrier 57.1 ± 0.6 kcal/mol, energy change -28.0 ± 0.6 kcal/mol  (addition)


Reactions of CC(=C=CS)C1CC1
→ C/C(=C/C=S)C1CC1: barrier 45.6 ± 0.6 kcal/mol, energy change -16.6 ± 0.6 kcal/mol  ([1,3] hydrogen shift)
→ CC(C1=CS1)C1CC1: barrier 54.0 ± 0.6 kcal/mol, energy change +16.0 ± 0.6 kcal/mol
→ C#CC(=C)C1CC1.S: barrier 61.4 ± 0.6 kcal/mol, energy change +22.3 ± 0.6 kcal/mol  (loss of hydrogen sulfide)
→ C=CCC(C)=C=CS: barrier 62.8 ± 2.1 kcal/mol, energy change -4.8 ± 0.6 kcal/mol
→ C#CC(C)=C1CC1.S: barrier 67.4 ± 2.1 kcal/mol, energy change +29.8 ± 0.6 kcal/mol  (loss of hydrogen sulfide)
→ CC/C=C(\C)C#CS: barrier 73.0 ± 0.6 kcal/mol, energy change -7.5 ± 0.6 kcal/mol
→ C1CC1.CC#CC=S: barrier 73.8 ± 0.6 kcal/mol, energy change +23.3 ± 0.6 kcal/mol
→ C1=CC1.CC#CCS: barrier 75.0 ± 0.6 kcal/mol, energy change +53.4 ± 0.6 kcal/mol


Reactions of CN(C)C(C)(C#CO)CS
→ C[NH+](C)C(C)(C#C[O-])CS: barrier 36.0 ± 0.7 kcal/mol, energy change +3.4 ± 0.7 kcal/mol  ([1,5] hydrogen shift)
→ C=S.CC(=C=CO)N(C)C: barrier 40.2 ± 0.7 kcal/mol, energy change +12.8 ± 0.7 kcal/mol
→ CN(C)C(C)(C=C=O)CS: barrier 43.9 ± 0.7 kcal/mol, energy change -30.9 ± 0.7 kcal/mol
→ CN(C)C1(C)C=C(O)SC1: barrier 52.5 ± 0.8 kcal/mol, energy change -41.5 ± 0.7 kcal/mol
→ C/C(C#CO)=C\S.CNC: barrier 59.0 ± 0.7 kcal/mol, energy change +14.8 ± 0.7 kcal/mol  (loss of dimethylamine)
→ C/C(=C/[C]O)N(C)C.C=S: barrier 59.5 ± 2.1 kcal/mol, energy change +45.0 ± 0.7 kcal/mol


Reactions of C=C1CC1(C)Br.C=C=NSC=O
→ C=C=NS[C@@H](O)CC1=C[C@]1(C)Br: barrier 39.3 ± 0.8 kcal/mol, energy change -5.4 ± 0.8 kcal/mol  (addition)